Easiest reactions found, calculated (gas phase, electronic energies; products apart; closed-shell steps only; machine-learned potential)

C=C1PC1C(=O)OC

| product | reaction energy (kJ/mol) | barrier (kJ/mol) |
|---|---|---|
| COC(=O)[C@@H]1[C@H]2CP21 | -45 ± 2 | 173 ± 9 |
| C=C=[PH]=CC(=O)OC | 163 ± 2 | 208 ± 9 |
| CO[C@@H]1OCC2=P[C@H]21 | 140 ± 2 | 286 ± 2 |

---

CSPSC

| product | reaction energy (kJ/mol) | barrier (kJ/mol) |
|---|---|---|
| C[S+](C)P[S-] | 73 ± 1 | 272 ± 8 |

---

C=C=C(C)OC(=C)C

| product | reaction energy (kJ/mol) | barrier (kJ/mol) |
|---|---|---|
| CC#CCCC(C)=O | -95 ± 1 | 121 ± 1 |
| C=C1CC(C)=[O+][C-]1C | 24 ± 8 | 131 ± 1 |
| C=C=C=C.CC(C)=O | 49 ± 2 | 226 ± 2 |
| C#CC.C=CC(C)=O | 14 ± 1 | 232 ± 2 |
| C=C=C.C=CC(C)=O | 20 ± 1 | 243 ± 2 |